Calculated reactions and barriers (gas phase, no zero-point energy; products apart; closed-shell steps only; ±0.7 kcal/mol)

CC[Si@:1]1(CCO)CC[C@H:2]1[OH:3]>>CC[SiH:1](CCO)CC[CH:2]=[O:3]
broken Si1–C2, O3–H4; formed Si1–H4
activation energy 72 kcal/mol, ΔE -6 kcal/mol

CC[Si@:1]1([CH2:2]C[OH:3])CC[C@H]1O>>CC[Si@:1]1([O:3]C[CH3:2])CC[C@H]1O
broken Si1–C2, O3–H4; formed Si1–O3, C2–H4
activation energy 73 kcal/mol, ΔE -24 kcal/mol

CC[Si@]1(CCO)C[CH2:1][C@H:2]1[OH:3]>>CC[Si](CCO)(C[CH3:1])[CH:2]=[O:3]
broken C1–C2, O3–H4; formed C1–H4
activation energy 82 kcal/mol, ΔE -5 kcal/mol

CC[Si@]1([CH2:1][CH2:2][OH:3])CC[C@H]1O>>CC[Si@]1([CH3:1])CC[C@H]1O.[CH2:2]=[O:3]
broken C1–C2, O3–H4; formed C1–H4
activation energy 88 kcal/mol, ΔE 18 kcal/mol